Lowest calculated barriers found (gas phase, electronic energies; reactants and products apart; closed-shell steps only)

# NOC(=O)/C=C\O
  NO.O=C=CC=O   energy change 35.3 ± 0.5 kcal/mol; Ea = 31.7 ± 0.5 kcal/mol
  N=O.O=C=CCO   energy change 61.0 ± 2.1 kcal/mol; Ea = 82.2 ± 0.5 kcal/mol
  NOC(O)=C=CO   energy change 51.4 ± 0.5 kcal/mol; Ea = 85.0 ± 0.5 kcal/mol  ([1,3] hydrogen shift)


# C[C@H]1C2=C[C@@H]21.POCCCS
  C[C@@H]1C=C[C@@H]1[C@@H](CCS)OP   energy change -69.6 ± 0.8 kcal/mol; Ea = 32.6 ± 0.8 kcal/mol


# CCCCCP(C)(C)=O
  C=P(C)(O)CCCCC   energy change 36.5 ± 0.6 kcal/mol; Ea = 57.9 ± 0.6 kcal/mol  ([1,3] hydrogen shift)
  CCCCC=P(C)(C)O   energy change 38.6 ± 0.6 kcal/mol; Ea = 59.5 ± 0.6 kcal/mol  ([1,3] hydrogen shift)
  CCC1CCP1(C)(C)O   energy change 45.2 ± 0.6 kcal/mol; Ea = 66.7 ± 0.6 kcal/mol
  CCCC1CP1(C)(C)O   energy change 62.9 ± 0.6 kcal/mol; Ea = 70.5 ± 0.6 kcal/mol
  C=CCC.C=P(C)(C)O   energy change 59.0 ± 0.6 kcal/mol; Ea = 82.7 ± 0.6 kcal/mol
  C=C.CCCP(C)(C)=O   energy change 25.6 ± 0.6 kcal/mol; Ea = 97.8 ± 2.1 kcal/mol  (loss of ethylene)
  C=[P+](C)[O-].CCCCC   energy change 44.7 ± 0.6 kcal/mol; Ea = 98.4 ± 0.6 kcal/mol
  CCC1CC[PH](C)(C)O1   energy change 44.8 ± 0.6 kcal/mol; Ea = 113.8 ± 0.7 kcal/mol
  C[PH]1(C)CCCCCO1   energy change 51.5 ± 0.6 kcal/mol; Ea = 117.2 ± 0.7 kcal/mol


# FC1=CC(F)P1.N/C=C1/OC1F
  N[C@H]([C@@H]1O[C@H]1F)[C@H]1C(F)=P[C@H]1F   energy change -40.0 ± 0.8 kcal/mol; Ea = 18.0 ± 0.8 kcal/mol  (addition)
  N=C[C@]1([C@]2(F)C[C@@H](F)P2)O[C@@H]1F   energy change -42.9 ± 0.8 kcal/mol; Ea = 24.8 ± 0.8 kcal/mol  (addition)
  N=C[C@]1([C@@]2(F)C[C@H](F)P2)O[C@H]1F   energy change -40.4 ± 0.8 kcal/mol; Ea = 27.9 ± 0.9 kcal/mol  (addition)
  F[C@H]1C[C@](F)(N/C=C2/O[C@H]2F)P1   energy change -26.8 ± 0.8 kcal/mol; Ea = 47.1 ± 0.9 kcal/mol  (addition)


# CNOC(Br)OC
  C=N.COC(O)Br   energy change -19.7 ± 0.5 kcal/mol; Ea = 59.4 ± 0.5 kcal/mol


# C[C@@]1(Cl)[C@@H]2SC[C@@]21C
  CC1=C(C)C(Cl)SC1   energy change -30.0 ± 0.6 kcal/mol; Ea = 18.1 ± 0.6 kcal/mol
  C=C(C)C(C)(Cl)C=S   energy change -7.4 ± 0.6 kcal/mol; Ea = 54.4 ± 0.6 kcal/mol